Loss of ethane, calculated barrier (electronic energies, gas phase; closed-shell steps only; from a machine-learned potential)

(barrier; kcal/mol)
CCC(C)(N)CC[SiH3] → CC.CC(=N)CC[SiH3]: 99 ± 1
CCC(C)(N)N(CO)OC → CC.CON(CO)C(C)=N: 93 ± 1
C=C=CC(C)(N)CC → C=C=CC(C)=N.CC: 101 ± 1
CC[Si@@](C)(O)O[C@H]([SiH3])Br → CC.C[Si](=O)OC([SiH3])Br: 64 ± 1
CCCCC(N)CC → CC.CCCCC=N: 103 ± 1
CCC(C)(O)C(F)=C(C)C → CC.CC(=O)C(F)=C(C)C: 91 ± 1
CCB(N)CO → CC.NB1CO1: 64 ± 1
C=C(C)C(CNC)C(=N)CC → C=C(C)C1CN(C)C1=N.CC: 115 ± 2
CC/C=C/P(CC)NC → CC.CC/C=C/P=N/C: 86 ± 1
CCC(CCl)(NC)P(C)S → C/N=C(\CCl)P(C)S.CC: 104 ± 1
CCC(C)(N)CCSC → CC.CSCCC(C)=N: 99 ± 1
CCB(N)CO → CC.N=BCO: 83 ± 1